[1,3] hydrogen shift, calculated barrier and reaction energy (gas phase, electronic energies; closed-shell steps only; ±0.6 kcal/mol)

(barrier, reaction energy; kcal/mol)
C=C[C@@H]1C=C[C@@H]1N(O)[C@@H](O)S | C=CC1C=CC1[NH+](O)C(O)[S-] | 28 | 8
O=C(/C=C/Cl)CBr | OC(/C=C/Cl)=C/Br | 64 | 10
CN(C)/C=C/C(=O)C[SiH3] | CN(C)C=C=C(O)C[SiH3] | 66 | 32
CSCC(=O)/C=C/NC(C)=O | C=C(O)N/C=C/C(=O)CSC | 68 | 23
O=C(/C=C/Cl)CBr | OC(=C=CCl)CBr | 71 | 25
N=C/C(Cl)=C/O | N=C=C(Cl)CO | 77 | 20